Calculated reactions and barriers (electronic energies, gas phase; products apart)

reactant: C[C@]1([SiH3])C[C@:1]1([NH2:2])[F:3]
product: CC1([SiH3])C[C:1]1=[NH:2].[FH:3]
bonds: broken C1–F3, N2–H4; formed F3–H4
barrier: 53 ± 1 kcal/mol
reaction energy: 24 ± 1 kcal/mol

reactant: C[C@:1]1([SiH3])C[C@@:2]1(F)[NH2:3]
product: C[CH:1]([SiH3])C[C:2](F)=[NH:3]
bonds: broken C1–C2, N3–H4; formed C1–H4
barrier: 56 ± 2 kcal/mol
reaction energy: -15 ± 1 kcal/mol

reactant: C[C@:1]1([SiH3])[CH2:2][C@:3]1(N)[F:4]
product: C[C:1]([SiH3])([C:3](N)=[CH2:2])[F:4]
bonds: broken C1–C2, C3–F4; formed C1–F4
barrier: 62 ± 1 kcal/mol
reaction energy: -3 ± 1 kcal/mol

reactant: C[C@:1]1([SiH3])[CH2:2][C@:3]1(N)[F:4]
product: C/[C:1]([SiH3])=[C:3](/N)[CH2:2][F:4]
bonds: broken C1–C2, C3–F4; formed C2–F4
barrier: 65 ± 2 kcal/mol
reaction energy: -3 ± 1 kcal/mol